Calculated reactions, lowest barriers found (electronic energies, gas phase; products apart; closed-shell steps only)

Reactions of C/N=C/COC(C)=O
- C=C=NC.CC(=O)O: activation energy 294 ± 2 kJ/mol; ΔE +79 ± 2 kJ/mol

* * *

Reactions of C/N=C(\[SiH3])CC(=O)O
- C=C([SiH3])NC.O=C=O: activation energy 75 ± 2 kJ/mol; ΔE -18 ± 2 kJ/mol
- C/N=C1/CC(O)O[SiH2]1: activation energy 210 ± 2 kJ/mol; ΔE -70 ± 2 kJ/mol
- C/N=C1/CC(=O)O[SiH2]1.[H][H]: activation energy 216 ± 2 kJ/mol; ΔE -12 ± 2 kJ/mol
- CN/C([SiH3])=C/C(=O)O: activation energy 218 ± 2 kJ/mol; ΔE -42 ± 2 kJ/mol
- C=NC1([SiH3])CC1(O)O: activation energy 286 ± 2 kJ/mol; ΔE +151 ± 2 kJ/mol

* * *

Reactions of C/N=C(/C)c1ccc(C(F)(F)F)cc1
- C=C=NC.FC(F)(F)c1ccccc1: activation energy 436 ± 4 kJ/mol; ΔE +135 ± 4 kJ/mol

* * *

Reactions of C#CCC/C(=N/C)C(F)F
- C#CC/C=C(/NC)C(F)F: activation energy 279 ± 3 kJ/mol; ΔE +4 ± 3 kJ/mol
- C#CCC/C(=C\F)N=C.F: activation energy 302 ± 3 kJ/mol; ΔE +72 ± 3 kJ/mol

* * *

Reactions of C/N=C(/CCC#N)[N+](=O)[O-]
- C/N=C(/CCC#N)ON=O: activation energy 146 ± 3 kJ/mol; ΔE -29 ± 3 kJ/mol
- CN=C=CCC#N.O=NO: activation energy 165 ± 3 kJ/mol; ΔE +100 ± 3 kJ/mol
- C=N/C(CCC#N)=[N+](/[O-])O: activation energy 182 ± 3 kJ/mol; ΔE +34 ± 3 kJ/mol
- C/N=C1/CC(C#N)ON1O: activation energy 243 ± 9 kJ/mol; ΔE +38 ± 3 kJ/mol

* * *

Reactions of CC#CC/C=N\C
- C=NC1C/C1=C\C: activation energy 217 ± 2 kJ/mol; ΔE +22 ± 2 kJ/mol
- C=C=C1CC1NC: activation energy 223 ± 2 kJ/mol; ΔE +94 ± 2 kJ/mol
- C=N/C=C\C=C\C: activation energy 301 ± 2 kJ/mol; ΔE -77 ± 2 kJ/mol
- C=C=C(C)/C=N\C: activation energy 314 ± 2 kJ/mol; ΔE -3 ± 2 kJ/mol

* * *

Reactions of C/N=C(\C)S
- CNC(C)=S: activation energy 105 ± 2 kJ/mol; ΔE -56 ± 1 kJ/mol

* * *

Reactions of C/N=C(\F)CC(F)(F)F
- CN=C=CC(F)(F)F.F: activation energy 223 ± 3 kJ/mol; ΔE +117 ± 3 kJ/mol
- CN/C(F)=C/C(F)(F)F: activation energy 274 ± 3 kJ/mol; ΔE +39 ± 3 kJ/mol
- C/N=C(\F)C=C(F)F.F: activation energy 306 ± 3 kJ/mol; ΔE +122 ± 3 kJ/mol
- CF.N#CCC(F)(F)F: activation energy 375 ± 3 kJ/mol; ΔE +54 ± 3 kJ/mol
- C=N/C(F)=C/C(F)(F)F.[H][H]: activation energy 389 ± 3 kJ/mol; ΔE +190 ± 3 kJ/mol
- C/N=C(\F)C(F)(F)CF: activation energy 479 ± 3 kJ/mol; ΔE +78 ± 3 kJ/mol

* * *

Reactions of C#C/C(CC(=O)OC)=N\C
- C=C=C(CC(=O)OC)N=C: activation energy 178 ± 3 kJ/mol; ΔE +8 ± 3 kJ/mol
- C/N=c1\ccoc(OC)c1: activation energy 391 ± 3 kJ/mol; ΔE -53 ± 3 kJ/mol
- COC(=O)CC1=C=CCN1: activation energy 392 ± 3 kJ/mol; ΔE +51 ± 3 kJ/mol

* * *

Reactions of C=CC/C(COC(C)=O)=N/C
- C/N=C1/C=CCC(C)(O)OC1: activation energy 235 ± 3 kJ/mol; ΔE +12 ± 3 kJ/mol
- C=C/C=C(/COC(C)=O)NC: activation energy 259 ± 3 kJ/mol; ΔE -5 ± 3 kJ/mol
- C=CCC1(NC)COC(=C)O1: activation energy 266 ± 3 kJ/mol; ΔE +65 ± 3 kJ/mol
- CC(=O)O/C=C1\CCCN1C: activation energy 286 ± 9 kJ/mol; ΔE -53 ± 3 kJ/mol
- C=N[C@@]1(COC(C)=O)C[C@@H]1C: activation energy 290 ± 4 kJ/mol; ΔE +23 ± 3 kJ/mol
- C=CCC(=C)N=C.CC(=O)O: activation energy 299 ± 3 kJ/mol; ΔE +56 ± 3 kJ/mol
- C/N=C1\CCC(OC(C)=O)C1: activation energy 310 ± 3 kJ/mol; ΔE -95 ± 3 kJ/mol

* * *

Reactions of C/N=C(/Cc1ccc(OC)cc1)C1CO1
- C/N=C(\CC=O)Cc1ccc(OC)cc1: activation energy 262 ± 10 kJ/mol; ΔE -99 ± 4 kJ/mol

* * *

Reactions of C/N=C/CCC#N
- CN[C@@H]1C[C@@H]1C#N: activation energy 241 ± 2 kJ/mol; ΔE +62 ± 2 kJ/mol
- C=NC1CC[C]N1: activation energy 389 ± 2 kJ/mol; ΔE +175 ± 2 kJ/mol
- CN/C=C\CC#N: activation energy 400 ± 9 kJ/mol; ΔE +22 ± 2 kJ/mol
- C/N=C/C1CC1=N: activation energy 436 ± 2 kJ/mol; ΔE +165 ± 2 kJ/mol